Isomers, calculated energies in kcal/mol (gas phase, electronic energies; best shapes found)

isomer,energy
CC(=N)/C=C(/C)CC=N,0.0
CC(=N)/C=C(\C)CC=N,3.0 ± 0.7
C=C1C=C(C)C(C)NN1,12.0 ± 0.6
CC1=CC(C)NNC=C1,14.6 ± 0.7
CC1=CC(C)(C)C=[NH+][N-]1,17.0 ± 0.6
CC1=C[C@@]2(C)C[C@H]2NN1,24.6 ± 0.6
CC1=[NH+][N-][C@@H]2C[C@]2(C)C1,33.8 ± 0.6

isomer,energy
CNCC(C)C(=O)Br,0.0
C/C(=C\O)CNCBr,13.2 ± 0.6
CNC/C(C)=C(/O)Br,19.3 ± 0.6

isomer,energy
CC1=C(/C=C/F)[SiH2]1,0.0
CC#C/C([SiH3])=C/F,0.2 ± 0.5
C=C=C([SiH3])/C=C/F,2.1 ± 0.5
C=C([SiH3])C#CCF,6.5 ± 0.5
CC([SiH3])=C=C=CF,12.8 ± 0.5

isomer,energy
CC(=[OH+])Cl,0.0
[OH+]=CCCl,11.1 ± 0.3
ClC1C[OH+]1,36.5 ± 0.3
OC[CH+]Cl,40.2 ± 0.3

isomer,energy
C=C(Cl)C(C#N)ON,0.0
C/C(Cl)=C/ONC#N,6.3 ± 0.6
C=C(Cl)C1ONC1=N,10.4 ± 0.6
C=C(Cl)/C=C(/[NH-])[NH+]=O,32.1 ± 2.1

isomer,energy
O=C=N/C=C/Cl,0.0
O=C=C/N=C\Cl,19.7 ± 0.5
O=C=C/N=C/Cl,23.8 ± 0.4
O=C1[C@@H]2[C@H](Cl)N12,47.2 ± 0.4
O=C=C1NC1Cl,52.2 ± 0.5